Isomers by computed energy, kcal/mol (electronic energies, gas phase; best shapes found; ±0.6 kcal/mol)

C/C(O)=N/CN < C=C(O)NCN < C=C([O-])[NH2+]CN < C=C(O)[N-]C[NH3+]
0.0, 12.9, 31.4, 58.6

---

CC1(Cl)CC(=N)CS1 < SCC1=NCC(Cl)C1 < C=C(Cl)CC(=N)CS ≈ C[C@]1(Cl)CC(=N)[C@H]1S < CC1(Cl)CC(CS)=N1
0.0, 3.6, 18.8, 18.8, 22.4